Computed reactant, transition state and product (gas phase, electronic energies; machine-learned potential, ±0.6 kcal/mol)

CCOC1=C(C=S)CN1 → CCOC(=N)C1=CSC1 ([1,5] shift of a group)

Start (Å)
C -2.69 1.25 0.97
C -1.22 0.93 1.06
O -0.89 0.10 -0.07
C 0.38 -0.21 -0.21
C 1.11 -0.94 -1.12
C 0.86 -1.59 -2.33
S 2.01 -2.36 -3.23
C 2.34 -0.65 -0.29
N 1.45 0.23 0.57
H -3.28 0.34 0.96
H -2.98 1.86 1.82
H -2.89 1.81 0.06
H -1.00 0.37 1.97
H -0.60 1.82 1.04
H -0.17 -1.58 -2.67
H 2.74 -1.50 0.26
H 3.13 -0.08 -0.77
H 1.44 0.07 1.57

Saddle point (Å), 25.2 kcal/mol above the start
C -2.68 1.25 1.11
C -1.20 0.96 1.17
O -0.87 0.20 -0.00
C 0.40 -0.16 -0.13
C 0.97 -0.91 -1.18
C 0.77 -1.55 -2.36
S 2.24 -2.21 -2.91
C 2.37 -0.94 -0.70
N 1.42 0.07 0.65
H -3.25 0.33 1.10
H -2.98 1.83 1.98
H -2.92 1.82 0.21
H -0.95 0.38 2.05
H -0.61 1.88 1.16
H -0.17 -1.65 -2.88
H 2.74 -1.79 -0.14
H 3.09 -0.23 -1.06
H 1.37 0.59 1.52

Product (Å), -15.9 kcal/mol from the start
C -2.73 1.06 0.77
C -1.27 0.95 1.12
O -0.64 0.20 0.08
C 0.69 -0.02 0.21
C 1.21 -0.80 -0.91
C 0.61 -1.31 -2.00
S 2.04 -2.05 -2.71
C 2.61 -1.26 -1.14
N 1.48 0.35 1.14
H -3.18 0.07 0.70
H -3.25 1.63 1.53
H -2.85 1.57 -0.19
H -1.13 0.44 2.07
H -0.80 1.94 1.18
H -0.40 -1.30 -2.37
H 2.99 -1.99 -0.43
H 3.34 -0.47 -1.32
H 1.00 0.88 1.86

Changing bonds at start, saddle and product (Å; atoms numbered as listed): C8–N9 1.51, 1.94, 3.02; S7–C8 3.41, 2.56, 1.85


Br[C@H]1[C@H]2NCC[C@@H]1S2 → S[C@H]1CCN=C[C@@H]1Br

Start (Å)
Br -1.77 -2.03 -0.42
C -1.34 -0.15 -0.71
C 0.02 0.18 -1.31
C 1.13 -0.52 -0.55
C 1.13 -0.13 0.94
N -0.23 0.08 1.45
C -1.11 0.71 0.52
S -0.22 1.91 -0.67
H -2.15 0.24 -1.31
H 0.11 0.10 -2.39
H 0.99 -1.60 -0.67
H 2.10 -0.26 -0.97
H 1.71 0.78 1.04
H 1.60 -0.91 1.53
H -0.20 0.59 2.32
H -1.98 1.13 1.01

Saddle point (Å), 43.1 kcal/mol above the start
Br -1.35 -2.04 -1.24
C -1.34 -0.22 -0.49
C -0.16 0.64 -0.98
C 1.14 -0.11 -0.76
C 1.13 -0.55 0.72
N 0.00 0.01 1.48
C -1.21 -0.18 1.00
S -0.04 2.22 -0.05
H -2.30 0.18 -0.77
H -0.33 0.89 -2.03
H 1.97 0.57 -0.95
H 1.23 -0.97 -1.42
H 1.03 -1.63 0.79
H 2.04 -0.25 1.23
H 0.15 1.10 1.61
H -2.02 0.22 1.58

Product (Å), -5.0 kcal/mol from the start
Br -1.90 -1.62 -1.50
C -1.34 -0.07 -0.43
C -0.09 0.56 -1.00
C 1.11 -0.29 -0.61
C 1.21 -0.43 0.90
N -0.05 -0.70 1.59
C -1.15 -0.55 0.98
S 0.04 2.30 -0.46
H -2.20 0.61 -0.49
H -0.18 0.64 -2.08
H 2.03 0.15 -1.01
H 0.99 -1.27 -1.07
H 1.89 -1.23 1.16
H 1.62 0.48 1.35
H 0.01 2.06 0.86
H -2.06 -0.78 1.53

Bond lengths, start to saddle to product (Å; atoms in order): N6–H15 1.01, 1.11, 2.85; C7–S8 1.91, 2.87, 3.40; S8–H15 3.27, 2.00, 1.34